Computed reactions and their energies (gas phase, electronic energies; relative to separate molecules; closed-shell steps only; ±0.6 kcal/mol)

**C=NCB(O)O.NO**
→ ONCNCB(O)O: energy change -15.5 kcal/mol
→ C=[N+](N)C[B-](O)(O)O: energy change -25.1 kcal/mol